[1,5] hydrogen shift: 6 computed examples (gas phase, electronic energies; closed-shell steps only)

barrier, reaction energy in kcal/mol
CO/C(F)=C1\CC(C)=C1Cl>>C=C1CC(C(F)OC)=C1Cl  74.9 ± 0.7  -1.3 ± 0.7
C=C(C=C=N)C1=CCC1>>C/C(=C\C#N)C1=CCC1  38.8 ± 0.7  -28.6 ± 0.6
N=NC1=C(N)NC1>>N=C1NC/C1=N/N  11.0 ± 0.5  -12.3 ± 0.5
C/N=C(\SC)C1=C(C)OCC1>>C=C1OCC/C1=C(/NC)SC  32.1 ± 0.8  7.6 ± 0.8
O=CC(=O)CC(=O)[O-]>>O=C=C([O-])CC(=O)O  30.6 ± 0.4  30.0 ± 0.4
CC(C)C(=O)CC(=O)[O-]>>CC(C)=C([O-])CC(=O)O  21.2 ± 0.4  18.6 ± 0.4